Computed reactions, easiest found (gas phase, no zero-point energy; products apart)

Start: O=C1NN2N=C1O2

| product | barrier (kcal/mol) | reaction energy (kcal/mol) | kind |
|---|---|---|---|
| O=C1N=NNC1=O | 2.7 ± 2.1 | -138.8 ± 2.1 | ring opening |

Start: CCC=C=C(NO)OCO

| product | barrier (kcal/mol) | reaction energy (kcal/mol) | kind |
|---|---|---|---|
| C=O.CC/C=C\C(=O)NO | 21.2 ± 0.7 | -22.8 ± 0.7 | loss of formaldehyde |
| CC/C=C/C(=N/O)OCO | 42.2 ± 0.7 | -30.4 ± 0.7 | [1,3] hydrogen shift |
| CCCC#CNO.O=CO | 47.7 ± 0.7 | -3.2 ± 0.7 | loss of formic acid |
| C=O.CCC=C=C(O)NO | 50.1 ± 0.7 | 16.3 ± 0.7 | loss of formaldehyde |
| CCCC1=C(NO)OCO1 | 61.3 ± 0.7 | -21.0 ± 0.7 |  |